Computed activation energies (electronic energies, gas phase; relative to separate molecules)

**C/C(=N\C#N)C(C)(O)F**
  C[C@@]1(F)O[C@]1(C)NC#N   barrier 181 ± 3 kJ/mol
  CC(=O)/C(C)=N/C#N.F   barrier 188 ± 3 kJ/mol
  C=C(F)/C(C)=N/C#N.O   barrier 332 ± 3 kJ/mol

---

**O=C/C(O)=C1/OCS1**
  C=[S+]/C([O-])=C(/O)C=O   barrier 167 ± 9 kJ/mol
  C=[S+]/C(O)=C(/[O-])C=O   barrier 299 ± 9 kJ/mol

---

**C#CC1(C)OCC1=O**
  CC1=C=CC(=O)CO1   barrier 227 ± 1 kJ/mol
  C#CC(C)=O.C=C=O   barrier 227 ± 8 kJ/mol
  CC1=C=COCC1=O   barrier 255 ± 2 kJ/mol
  C#CC(=C)C(=O)CO   barrier 255 ± 1 kJ/mol
  C#CC1(C)[C]O1.C=O   barrier 336 ± 8 kJ/mol
  C#CC1(C)OC=C1O   barrier 336 ± 1 kJ/mol

---

**CN(C=O)C(F)(CN)NN**
  CN(C=O)/C(CN)=N\N.F   barrier 150 ± 3 kJ/mol
  CN1[C@H](O)NC[C@]1(F)NN   barrier 198 ± 3 kJ/mol
  CN1[C@H](O)NC[C@@]1(F)NN   barrier 206 ± 3 kJ/mol
  CN1[C@H](O)NN[C@]1(F)CN   barrier 207 ± 3 kJ/mol

---

**C/C=C/NN(SC=O)C(=O)Cl**
  C/C=C/N=N/C(=O)Cl.OC=S   barrier 121 ± 3 kJ/mol
  CC(C=N)O/C(Cl)=N/SC=O   barrier 146 ± 3 kJ/mol
  CC(C=N)O/C(Cl)=N\SC=O   barrier 171 ± 3 kJ/mol
  CC(Cl)C=N.O=C=NSC=O   barrier 183 ± 3 kJ/mol
  C/C=C/N/N=C(\O)Cl.O=C=S   barrier 206 ± 9 kJ/mol
  C/C=C/N1C(O)SN1C(=O)Cl   barrier 236 ± 3 kJ/mol
  CCC1NN(C(=O)Cl)SC1=O   barrier 263 ± 3 kJ/mol
  CC=C=N.O=CS/N=C(\O)Cl   barrier 263 ± 3 kJ/mol
  CC=C=N.O=CS/N=C(/O)Cl   barrier 292 ± 3 kJ/mol

---

**F[C@H]1S[C@@H]1Cl.N=NC1(Br)CS1**
  F[C@@H]([S-])[C@@H](Cl)/[NH+]=N/[C@@]1(Br)CS1   barrier 155 ± 3 kJ/mol
  FCC([S-])Cl.N#[N+]C1(Br)CS1   barrier 230 ± 9 kJ/mol

---

**C[C@H]1C[C@@H](N=S)ON(C)O1**
  CC(C/C=N\[S-])O[N+](C)=O   barrier 147 ± 9 kJ/mol
  CC1C/C(=N\S)ON(C)O1   barrier 218 ± 9 kJ/mol
  C=NO[C@@H](C[C@H](C)O)N=S   barrier 239 ± 9 kJ/mol

---

**C=CCO/C(C=C)=C\S**
  C=CCC(S)C(=O)C=C   barrier 143 ± 3 kJ/mol
  C=CC1(C=S)CCCO1   barrier 158 ± 3 kJ/mol
  S/C=C1/CCCC=CO1   barrier 210 ± 3 kJ/mol
  C=CCO/C(C=S)=C/C   barrier 260 ± 3 kJ/mol

---

**CC(C)(CO)[N+](=O)O**
  CC1(C)CO[N+]1=O.O   barrier 204 ± 3 kJ/mol
  CC(C)[N+](=O)OCO   barrier 286 ± 2 kJ/mol
  CC(CO)=[N+]=O.CO   barrier 364 ± 3 kJ/mol

---

**C=C(C)COC(N)(O)Br**
  Br.C=C(C)COC(N)=O   barrier 17 ± 3 kJ/mol
  Br.C=C(C)COC(=N)O   barrier 42 ± 3 kJ/mol
  C=C(C)COC(=O)Br.N   barrier 169 ± 3 kJ/mol

---

**O[C@]1(Cl)CNO[C@]1(Cl)CF**
  Cl.O=C1CNOC1(Cl)CF   barrier 152 ± 3 kJ/mol
  Cl.OC1(Cl)CNO/C1=C/F   barrier 224 ± 3 kJ/mol
  OC1(CF)ONCC1(Cl)Cl   barrier 288 ± 3 kJ/mol
  O=C(Cl)CNOC(Cl)CF   barrier 366 ± 3 kJ/mol

---

**N=CC(N)Cl.SCNOCS**
  N[C@H](Cl)[C@H](N)SCNOCS   barrier 153 ± 3 kJ/mol